Computed activation energies (gas phase, no zero-point energy; relative to separate molecules; ±3 kJ/mol)

reactant: C[S:1](=O)(CF)=[O:2].c1c[nH:3]cn1
product: C[S:1](=O)(CF)([OH:2])[n:3]1ccnc1
bonds: broken N3–H4; formed S1–N3, O2–H4
barrier: 198 kJ/mol

reactant: CS(=O)(=O)[CH2:1]F.c1n[cH:3][nH][cH:2]1
product: CS(=O)(=O)[C@H:1](F)[C@@H:3]1N=C[CH2:2]N1
bonds: broken C1–H4; formed C1–C3, H4–C2
barrier: 242 kJ/mol

reactant: O=S(=O)(CF)[CH3:1].c1n[cH:3][nH][cH:2]1
product: O=S(=O)(CF)[CH2:1][CH:3]1N=C[CH2:2]N1
bonds: broken C1–H4; formed C1–C3, H4–C2
barrier: 273 kJ/mol

reactant: O=S(=O)(CF)[CH3:1].c1n[cH:3][nH][cH:2]1
product: O=S(=O)(CF)[CH2:1][CH:2]1C=N[CH2:3]N1
bonds: broken C1–H4; formed C1–C2, H4–C3
barrier: 274 kJ/mol

reactant: CS(=O)([CH2:1]F)=[O:2].c1n[cH:4][cH:3][nH]1
product: CS(=O)(=[CH:1]F)[O:2][CH:3]1NC=N[CH2:4]1
bonds: broken C1–H5; formed O2–C3, H5–C4
barrier: 283 kJ/mol

reactant: O=S(CF)([CH3:1])=[O:2].c1n[cH:4][cH:3][nH]1
product: O=S(CF)(=[CH2:1])[O:2][CH:3]1NC=N[CH2:4]1
bonds: broken C1–H5; formed O2–C3, H5–C4
barrier: 286 kJ/mol

---

reactant: CCC[N:2](C(C)=[CH2:1])[NH:3][CH3:4]
product: CCC[N:2]=C(C)[CH3:1].[NH:3]=[CH2:4]
bonds: broken N2–N3, C4–H5; formed C1–H5
barrier: 176 kJ/mol

reactant: C=C([CH3:1])[N:2](CCC)NC
product: C=C([CH2-:1])[NH+:2](CCC)NC
bonds: broken C1–H3; formed N2–H3
barrier: 304 kJ/mol

---

reactant: C[C@@H]1C[NH:1][C@H:2]([OH:3])N(C)O1
product: CC(C[NH2:1])ON(C)[CH:2]=[O:3]
bonds: broken N1–C2, O3–H4; formed N1–H4
barrier: 165 kJ/mol

reactant: C[C@@H]1CN[C@H:1]([OH:2])[N:3](C)O1
product: CC(CN[CH:1]=[O:2])O[NH:3]C
bonds: broken C1–N3, O2–H4; formed N3–H4
barrier: 165 kJ/mol

reactant: C[C@@H]1C[NH:1][C@H:2]([OH:3])N(C)O1
product: CC1C[N:1]=[CH:2]N(C)O1.[OH2:3]
bonds: broken N1–H4, C2–O3; formed O3–H4
barrier: 180 kJ/mol

reactant: C[C@@H]1C[NH:1][C@H:2](O)[N:3](C)O1
product: CC(C/[N:1]=[CH:2]/O)O[NH:3]C
bonds: broken N1–H4, C2–N3; formed N3–H4
barrier: 266 kJ/mol

reactant: C[C@@H]1CN[C@H](O)[N:1]([CH3:2])[O:3]1
product: C[C@H](CN[C@H](O)[N:1]=[CH2:2])[OH:3]
bonds: broken N1–O3, C2–H4; formed O3–H4
barrier: 273 kJ/mol

reactant: CN1[C@@H](O)N[CH2:2][C@@H:1](C)[O:3]1
product: CN(C(O)N/[CH:2]=[CH:1]/C)[OH:3]
bonds: broken C1–O3, C2–H4; formed O3–H4
barrier: 350 kJ/mol

---

reactant: C/[C:1](CO)=C(\CO)N=C1[CH2:2][CH2:3]1
product: C[C:1]1(CO)C(CO)=NC(=[CH2:3])[CH2:2]1
bonds: broken C2–C3; formed C1–C2
barrier: 169 kJ/mol